Lowest calculated barriers found (electronic energies, gas phase; products apart; closed-shell steps only; machine-learned potential)

CC1=CCCC(Br)C1=O

| product | barrier (kJ/mol) | reaction energy (kJ/mol) | kind |
|---|---|---|---|
| Br.CC1=CCC=CC1=O | 235 ± 3 | 60 ± 3 | loss of hydrogen bromide |
| C=C1[C@H]2CC[C@@H](Br)[C@@]12O | 286 ± 9 | 164 ± 3 |  |
| CC1=CCCC(Br)=C1O | 296 ± 3 | 42 ± 3 | [1,3] hydrogen shift |
| C=CBr.C=CC(C)=C=O | 324 ± 3 | 231 ± 3 | retro-[4+2] cycloaddition |
| C[C@H]1C(=O)[C@]2(Br)CC[C@H]12 | 358 ± 3 | 136 ± 3 |  |
| CC1=C(O)C(Br)CC=C1 | 359 ± 3 | 44 ± 3 | [1,5] hydrogen shift |
| C=C/C=C(C)\C(O)=C/Br | 384 ± 3 | 152 ± 3 |  |
| CC1=C2O[C@H]1CC[C@H]2Br | 387 ± 3 | 295 ± 3 | ring closure (ring of 4) |
| CC(=C=O)/C=C\CCBr | 457 ± 3 | 125 ± 3 |  |

CC(N)CSCS

| product | barrier (kJ/mol) | reaction energy (kJ/mol) | kind |
|---|---|---|---|
| C=S.CC(N)CS | 179 ± 2 | 105 ± 2 |  |
| C/C=C/SCS.N | 251 ± 2 | 65 ± 2 | loss of ammonia |
| C=CCSCS.N | 312 ± 2 | 78 ± 2 | loss of ammonia |
| C.N/C=C\SCS | 318 ± 2 | 59 ± 2 | loss of methane |
| CC(C)N.S=CS | 330 ± 9 | 64 ± 2 |  |
| CC(N)CCSS | 357 ± 2 | -27 ± 2 |  |
| C.N=CCSCS | 366 ± 9 | 72 ± 2 | loss of methane |

CC(F)C1=CCCOC1(O)O

| product | barrier (kJ/mol) | reaction energy (kJ/mol) | kind |
|---|---|---|---|
| CC(F)C1=CCCOC1=O.O | 167 ± 3 | -2 ± 3 | loss of water |
| CC(F)/C(=C/CCO)C(=O)O | 170 ± 3 | -18 ± 3 |  |
| C=CC(=C(O)O)C(C)F.C=O | 379 ± 3 | 151 ± 3 | retro-[4+2] cycloaddition |